Easiest computed reactions found for C#CCC1=CC(=O)NC1=O, by partner (gas phase, no zero-point energy; relative to separate molecules; from a machine-learned potential, ±4 kJ/mol)

- cyclopentadiene → C#CC[C@]12C(=O)NC(=O)[C@H]1[C@@H]1C=C[C@H]2C1 (barrier 57 kJ/mol, reaction energy -133 kJ/mol)
- phosphaethene → C#C/C=C1/C(=O)NC(=O)C1PC (barrier 66 kJ/mol, reaction energy -145 kJ/mol)
- N,N-dimethylvinylamine → C#CCC1=CC(=O)N(C(C)N(C)C)C1=O (barrier 77 kJ/mol, reaction energy -87 kJ/mol)
- hydrogen bromide → C#CCC1=CC(=O)NC1(O)Br (barrier 102 kJ/mol, reaction energy 9 kJ/mol)
- hydrogen cyanide → C#C/C=C1\C(=O)NC(=O)C1C=N (barrier 154 kJ/mol, reaction energy -35 kJ/mol)